Calculated reaction energies (electronic energies, gas phase; ±3 kJ/mol)

Reactions of C[C@]1(C(=S)C#N)N(N)[C@@]1(C)N

| product | reaction energy (kJ/mol) | kind |
|---|---|---|
| CC(=C(\[S-])C#N)/[N+](N)=C(/C)N | -78 | ring opening |
| CC(=N)C(C)(NN)C(=S)C#N | -52 |  |
| C[C@]12C(=S)C(=N)NN1[C@@]2(C)N | -69 |  |
| C[C@@]12C(=S)C(=N)N[C@]1(C)N2N | -64 |  |